Loss of methane, calculated (gas phase, no zero-point energy; products apart; closed-shell steps only)

barrier, reaction energy in kcal/mol
CCNC(=S)NCC(=O)O | C.O=C(O)CNC1=NCS1 | 101.5 ± 0.7 | 31.5 ± 0.7
CC(C)(C)NC(=S)NN | C.CC(C)=NC(=S)NN | 98.1 ± 0.7 | 17.1 ± 0.6
C=C(CC)C(=O)C(C)S | C.C=C(CC)C(=O)C=S | 101.1 ± 0.6 | 23.6 ± 0.6
C/[N+]([BH2-]O)=C/CC#N | C.N#CC/C=N\BO | 79.2 ± 0.6 | -17.4 ± 0.6
CC1(P)CCCS1 | C.P=C1CCCS1 | 92.6 ± 0.5 | 13.2 ± 0.5
CC(C)(N)C(C)(C)N | C.CC1(C)NC1(C)N | 88.4 ± 0.6 | 27.3 ± 0.6
CC(Br)C1=C(NC#CF)CC1 | C.FC#C/N=C1\CC\C1=C\Br | 81.3 ± 0.8 | 17.7 ± 0.8
CC(=O)NN(C)CF | C.CN(CF)N=C=O | 82.5 ± 0.6 | 21.6 ± 0.6
C[Si](C)(C)NC(=S)NC(F)F | C.C[Si](C)=NC(=S)NC(F)F | 73.3 ± 0.8 | 44.8 ± 0.8
CC(C)=C(C)P(C)CF | C.C=C(C)/C(C)=P\CF | 80.9 ± 0.7 | 24.5 ± 0.6
C[Si](C)(C)NC(=S)NS(C)(=O)=O | C.C[Si](C)(C)NC(=S)N=S(=O)=O | 93.6 ± 0.8 | 44.0 ± 0.8
CCC(C)/C(F)=C(/C)O | C.CC/C=C(/F)C(C)=O | 68.3 ± 0.6 | 8.0 ± 0.6
C=C1CCCC1(Cl)COC | C.C=C1CCCC1(Cl)C=O | 88.8 ± 2.1 | -0.6 ± 0.7
CC1(O)N=CCc2occc21 | C.Oc1nccc2occc12 | 65.2 ± 0.8 | -14.8 ± 0.8
CP(C)NC(=S)NC(C)(C)C | C.C/P=N/C(=S)NC(C)(C)C | 75.4 ± 0.8 | 28.2 ± 0.8
CN(BN)CC(C)(C)O | C.CC(=O)CN(C)BN | 87.2 ± 0.6 | 8.8 ± 0.6
CP(C)NC(=S)NC(C)(C)C | C.C=PNC(=S)NC(C)(C)C | 78.8 ± 2.1 | 22.7 ± 0.8
CC(C)(C)NC(N)=S | C.CC(C)=[NH+]C(=N)[S-] | 73.5 ± 0.6 | 37.7 ± 0.6